Computed reactions and their energies (gas phase, electronic energies; reactants and products apart; closed-shell steps only)

**CO/C(CCN)=C(\O)NS**
- COC(=C=O)CCN.NS: ΔE +27.2 ± 0.7 kcal/mol
- C=C(OC)C(O)NS.C=N: ΔE +22.9 ± 0.7 kcal/mol
- COC(CCN)C(=O)NS: ΔE -22.5 ± 0.7 kcal/mol
- C=C(OC)/C(O)=N/S.CN: ΔE +11.2 ± 0.7 kcal/mol  (loss of methylamine)
- COC(=C=NS)CCN.O: ΔE +24.4 ± 0.7 kcal/mol  (loss of water)

**C=C(C)/C=C\Cl.O/C=N\[SiH3]**
- C/C(=C/CCl)C[SiH2]/N=C\O: ΔE -34.4 ± 0.7 kcal/mol  (addition)
- CC1=C[C@H](Cl)N([SiH3])[C@H](O)C1: ΔE -35.4 ± 0.7 kcal/mol  ([4+2] cycloaddition)

**CC[C@](C)(B(C)O)[C@H](C)Cl**
- C=CC(C)(CC)B(C)O.Cl: ΔE +20.4 ± 0.7 kcal/mol  (loss of hydrogen chloride)
- C=CCl.CCC(C)B(C)O: ΔE +29.1 ± 0.7 kcal/mol

**C=CC(=C)C#N.N=C(Cl)CCCl**
- N#CC1=CCC(Cl)(CCCl)NC1: ΔE -34.2 ± 0.8 kcal/mol  ([4+2] cycloaddition)
- C=C(C#N)C(C)N/C(Cl)=C\CCl: ΔE -10.6 ± 0.8 kcal/mol  (addition)

**C=NC1(CC)NC=N/C1=N\C**
- C#N.CCc1[nH]cnc1NC: ΔE -1.2 ± 0.8 kcal/mol  (loss of hydrogen cyanide)
- C=[NH+]C1(CC)N=C[N-]/C1=N\C: ΔE +24.5 ± 0.8 kcal/mol  ([1,3] hydrogen shift)
- C=NC1(CC)/C(=N\C=N)N1C: ΔE +42.8 ± 0.8 kcal/mol  ([1,5] shift of a group)
- C=N.CCC1=NC=N/C1=N\C: ΔE +23.4 ± 0.8 kcal/mol

**C#CC(=C)C(=C)COC**
- C#CC(=C)C(=C)C.C=O: ΔE +7.2 ± 0.4 kcal/mol  (loss of formaldehyde)
- C#CC1(C)COCC1=C: ΔE -14.9 ± 0.4 kcal/mol
- C=C1C=C(COC)C1=C: ΔE -4.5 ± 0.4 kcal/mol

**C1OC2PN12.O=C=NC#CF**
- FC#C/N=C/OP1C2OCN21: ΔE -17.8 ± 0.8 kcal/mol  (addition)

**CC(C)(CCl)C(F)CCO**
- CC(C)(/C=C/CO)CCl.F: ΔE +14.2 ± 0.7 kcal/mol  (loss of hydrogen fluoride)
- CC(C)(C)C(F)CC=O.Cl: ΔE +6.5 ± 0.7 kcal/mol  (loss of hydrogen chloride)
- C=CC(F)C(C)(C)CCl.O: ΔE +12.3 ± 0.7 kcal/mol  (loss of water)
- C=O.CC(F)C(C)(C)CCl: ΔE +17.3 ± 0.7 kcal/mol  (loss of formaldehyde)